Computed reactant, transition state and product (electronic energies, gas phase; ±0.7 kcal/mol)

C[C@@]12CCC1=N[C@]2(Cl)CN → CC1=C(/N=C(/Cl)CN)CC1 (ring opening)

Reactant (Å):
C -0.09 -0.17 2.27
C 0.01 -0.30 0.78
C 1.24 -1.15 0.25
C 0.28 -2.34 -0.20
C -0.73 -1.23 -0.12
N -1.24 -0.42 -1.00
C -0.67 0.72 -0.21
Cl -1.92 1.74 0.57
C 0.20 1.59 -1.11
N -0.50 2.24 -2.19
H 0.15 -1.12 2.75
H -1.09 0.13 2.58
H 0.62 0.58 2.63
H 1.75 -0.72 -0.60
H 1.94 -1.41 1.04
H 0.45 -2.79 -1.16
H 0.18 -3.08 0.59
H 0.68 2.35 -0.48
H 0.97 0.96 -1.53
H -0.99 1.54 -2.74
H -1.22 2.86 -1.82

Transition state (Å), 21.5 kcal/mol above it:
C 0.02 0.04 2.27
C 0.24 -0.45 0.88
C 1.41 -1.34 0.42
C 0.36 -2.21 -0.40
C -0.61 -1.10 -0.05
N -1.57 -0.38 -0.59
C -0.96 0.82 -0.27
Cl -1.99 2.09 0.41
C 0.06 1.41 -1.24
N -0.52 2.00 -2.42
H 0.27 -0.75 2.99
H -1.02 0.34 2.43
H 0.65 0.89 2.49
H 2.13 -0.85 -0.23
H 1.93 -1.87 1.21
H 0.56 -2.37 -1.46
H 0.15 -3.15 0.09
H 0.65 2.16 -0.72
H 0.72 0.60 -1.55
H -1.14 1.34 -2.88
H -1.09 2.80 -2.17

Product (Å), at -25.7 kcal/mol:
C 1.12 0.16 1.84
C 0.73 -0.84 0.82
C 1.37 -2.14 0.36
C 0.10 -2.33 -0.54
C -0.35 -1.01 0.03
N -1.58 -0.37 -0.13
C -1.64 0.86 -0.38
Cl -3.24 1.57 -0.47
C -0.54 1.85 -0.67
N -0.66 2.57 -1.92
H 1.38 -0.33 2.79
H 0.32 0.87 2.04
H 2.01 0.72 1.53
H 2.31 -2.03 -0.18
H 1.48 -2.89 1.13
H 0.29 -2.35 -1.61
H -0.52 -3.19 -0.27
H -0.51 2.58 0.15
H 0.40 1.31 -0.66
H -0.67 1.92 -2.70
H -1.54 3.08 -1.95

Changing bonds at start, saddle and product (Å; atoms numbered as listed): C2-C7 1.57, 2.09, 3.15